Calculated reactions (gas phase, electronic energies; relative to separate molecules)

Reactant: NC/C=C\[N+](=O)[O-]
Product: [O-]/[N+](O)=C/C1CN1
Barrier: 152 ± 2 kJ/mol

Reactant: NC/C=C\[N+](=O)[O-]
Product: NC/C=C\ON=O
Barrier: 239 ± 2 kJ/mol

Reactant: NC/C=C\[N+](=O)[O-]
Product: NCC=C=[N+]([O-])O
Barrier: 271 ± 2 kJ/mol

---

Reactant: Cc1oc(=S)osoc1Br.N=C1C=C(O)O1
Product: CC1=C(Br)OSOC(S)(OC2=CC(=N)O2)O1
Barrier: 96 ± 5 kJ/mol

Reactant: Cc1oc(=S)osoc1Br.N=C1C=C(O)O1
Product: C[C@H]1OC(=S)OSO[C@]1(Br)[C@@H]1C(=N)OC1=O
Barrier: 119 ± 5 kJ/mol

Reactant: Cc1oc(=S)osoc1Br.N=C1C=C(O)O1
Product: Cc1oc(=S)osoc1Br.N=C1CC(=O)O1
Barrier: 174 ± 5 kJ/mol

---

Reactant: C=C[N+](=O)[O-].P
Product: C=CN1O[PH3]O1
Barrier: 123 ± 2 kJ/mol

Reactant: C=C[N+](=O)[O-].P
Product: C=CN(O)OP
Barrier: 149 ± 9 kJ/mol

Reactant: C=C[N+](=O)[O-].P
Product: [O-]/[N+](O)=C/CP
Barrier: 158 ± 9 kJ/mol

Reactant: C=C[N+](=O)[O-].P
Product: O=[N+]([O-])CCP
Barrier: 165 ± 2 kJ/mol

Reactant: C=C[N+](=O)[O-].P
Product: C=C[PH3]ON=O
Barrier: 182 ± 2 kJ/mol

Reactant: C=C[N+](=O)[O-].P
Product: C=CN=O.O=[PH3]
Barrier: 183 ± 9 kJ/mol

---

Reactant: C#[N+][O-].O=[N+]([O-])/C=C/C(F)(F)F
Product: [O-][N+]1(/C=C/C(F)(F)F)OC=NO1
Barrier: 90 ± 4 kJ/mol

---

Reactant: Br.O=[N+]([O-])/C=C/S
Product: [O-]/[N+](O)=C/C(S)Br
Barrier: 40 ± 2 kJ/mol

---

Reactant: COC#COC(O)(F)/N=C\F
Product: COC(=C=O)C(F)/N=C(/O)F
Barrier: 74 ± 3 kJ/mol

Reactant: COC#COC(O)(F)/N=C\F
Product: COC=C=O.O=C(F)/N=C\F
Barrier: 99 ± 3 kJ/mol

Reactant: COC#COC(O)(F)/N=C\F
Product: COC#COC(=O)/N=C\F.F
Barrier: 158 ± 3 kJ/mol

Reactant: COC#COC(O)(F)/N=C\F
Product: COC#CO.O=C(F)/N=C\F
Barrier: 176 ± 3 kJ/mol

---

Reactant: BO.O=[N+]([O-])/C=C/C1CCC1
Product: [O-]/[N+](=C/CC1CCC1)OBO
Barrier: 71 ± 3 kJ/mol

Reactant: BO.O=[N+]([O-])/C=C/C1CCC1
Product: O=N/C=C/C1CCC1.OBO
Barrier: 180 ± 3 kJ/mol

---

Reactant: CC(F)/C=N\CS
Product: CC(F)/C=[NH+]\C[S-]
Barrier: 133 ± 2 kJ/mol

Reactant: CC(F)/C=N\CS
Product: C=N[C@H](S)[C@@H](C)F
Barrier: 240 ± 9 kJ/mol

Reactant: CC(F)/C=N\CS
Product: C=C/C=N\CS.F
Barrier: 263 ± 2 kJ/mol

Reactant: CC(F)/C=N\CS
Product: C/C=C/N=C/S.F
Barrier: 280 ± 2 kJ/mol

Reactant: CC(F)/C=N\CS
Product: C/C(F)=C\N=C/S.[H][H]
Barrier: 304 ± 2 kJ/mol

---

Reactant: CS.O=[N+]([O-])/C=C\O
Product: CSON(O)/C=C\O
Barrier: 156 ± 9 kJ/mol

---

Reactant: CP(C)/C=C/[N+](=O)[O-].Cl
Product: CP(C)C(Cl)/C=[N+](/[O-])O
Barrier: 48 ± 3 kJ/mol

Reactant: CP(C)/C=C/[N+](=O)[O-].Cl
Product: CP(C)/C=C/[N+](=O)O.[Cl-]
Barrier: 123 ± 3 kJ/mol

Reactant: CP(C)/C=C/[N+](=O)[O-].Cl
Product: CP(C)/C=C/N=O.OCl
Barrier: 238 ± 9 kJ/mol

---

Reactant: C=NN1C=CCNN1CF
Product: C=C/C=N/N=C.N=NCF
Barrier: 100 ± 3 kJ/mol

Reactant: C=NN1C=CCNN1CF
Product: C=N/N=C/CCN/N=C/F
Barrier: 137 ± 3 kJ/mol

Reactant: C=NN1C=CCNN1CF
Product: CN1C2C=CNN(CF)N21
Barrier: 233 ± 3 kJ/mol

---

Reactant: C=C1OON(C)C(N)O1
Product: CN1OCC(=O)OC1N
Barrier: 22 ± 3 kJ/mol

Reactant: C=C1OON(C)C(N)O1
Product: C=NC(N)OC(=C)OO
Barrier: 230 ± 3 kJ/mol